Loss of hydrogen sulfide: 6 computed examples (electronic energies, gas phase; products apart; closed-shell steps only)

(barrier, reaction energy; kJ/mol)
O/C(S)=C/C1CO1 | O=C=CC1CO1.S | 204 ± 2 | 55 ± 2
CO[C@@](C)(Cl)[C@@H](F)CS | C=C(F)C(C)(Cl)OC.S | 345 ± 9 | 92 ± 3
CN(C)C(N)S | CN(C)C=N.S | 86 ± 2 | 25 ± 2
CC(S)SN | C=CSN.S | 270 ± 8 | 89 ± 1
C=NN[C@@H]1C[C@@H]1[C@@H](C)S | C=C[C@H]1C[C@H]1NN=C.S | 274 ± 3 | 101 ± 3
C=C1CP1S | C=C1C=P1.S | 277 ± 1 | 166 ± 2